COC(=O)C(C)=O with 6 partners: lowest calculated barriers found (electronic energies, gas phase; relative to separate molecules; closed-shell steps only; ±0.6 kcal/mol)

barrier and reaction energy in kcal/mol
silane → COC(=O)C(C)O[SiH3]   35.9   -41.7
hydrazine → COC(=O)C(C)(O)NN   25.0   -18.6
hydrogen fluoride → COC(O)(F)C(C)=O   32.2   -3.1
cyclopentadiene → COC(=O)[C@@]1(C)O[C@@H]2C=C[C@H]1C2   18.7   -10.2
1-methoxybutadiene → COC(=O)[C@@]1(C)CC=C[C@H](OC)O1   16.7   -27.0
trimethylphosphine → COC(OC)(C(C)=O)P(C)C   78.8   14.6